[R]COC(=O)OC with cyanomethanide (addition): computed barriers against R (electronic energies, gas phase; relative to the pair in contact; lowest routes found; ±0.8 kcal/mol)

R = formyl: COC(=O)OCC=O.[CH2-]C#N → COC([O-])(CC#N)OCC=O

| R | barrier (kcal/mol) | reaction energy (kcal/mol) |
|---|---|---|
| hydroxy | 1.8 | -20.8 |
| formyl | 4.9 | -19.6 |
| acetoxy | 4.7 | -18.8 |
| H | 4.7 | -13.6 |
| oxiranyl | 4.7 | -15.8 |
| cyclopropyl | 3.8 | -13.6 |
| difluoromethyl | 6.2 | -16.4 |
| methoxycarbonyl | 2.6 | -18.4 |
| tert-butyl | 4.8 | -13.4 |
| vinyl | 4.8 | -16.6 |